[1,3] shift of a group, calculated reaction energy (gas phase, no zero-point energy; closed-shell steps only; machine-learned potential, ±0.6 kcal/mol)

reaction energy in kcal/mol
C=C=C(C)[C@@H]1N[C@H]1S | C=C1C(C)=CNC1S | -42
CCS/C(C)=C\C(C)=C1\CO1 | CCS/C(C)=C\C1(C)CC1=O | -10
FC#CC(F)Cl | FC(F)=C=CCl | -16
N#CCN(Cl)C(=O)O | N#CCO/C(O)=N/Cl | +16
O=C(O)NCCl | N=C(O)OCCl | +25
C[C@@]1(F)OC[C@@H]1OC#CCl | C[C@@]1(F)OC[C@@H]1C(Cl)=C=O | -43
C=C(C)N(C)C(=O)O | C=C(C)/N=C(\O)OC | +19
CC(=C=C=O)C1(C)CC1 | CC1=C(C)C(=C=O)CC1 | -36
C=NC#CC(C)CN | C=C(C#N)C(C)CN | -42
O=C(O)NC(F)(F)F | N=C(O)OC(F)(F)F | +21